Computed reactant, transition state and product (gas phase, no zero-point energy; from a machine-learned potential, ±0.02 eV)

CP12=NC1C2C=N → C/P=N/C=C/C=N

14
reactant, positions in Å
C 0.903 -1.603 -1.469
P -0.619 -0.814 -0.832
N -0.675 -1.484 0.808
C -0.288 -0.376 1.339
C 0.074 0.593 0.244
C -0.611 1.917 0.213
N -1.672 2.239 0.837
H 1.234 -1.070 -2.360
H 1.699 -1.611 -0.726
H 0.667 -2.626 -1.755
H -0.246 -0.201 2.414
H 1.153 0.691 0.109
H -0.168 2.673 -0.431
H -2.013 1.457 1.400

14
transition state, 0.82 eV above the reactant
C 0.909 -1.991 -1.786
P -0.413 -0.995 -1.004
N -0.269 -1.420 0.590
C -0.414 -0.247 1.195
C 0.020 0.894 0.472
C -0.483 2.244 0.720
N -1.592 2.544 1.286
H 0.880 -1.894 -2.869
H 1.895 -1.716 -1.413
H 0.723 -3.032 -1.511
H -0.841 -0.179 2.194
H 0.998 0.813 0.011
H 0.142 3.073 0.396
H -2.116 1.694 1.509

14
product, 0.14 eV relative to the reactant
C 0.864 -2.663 -1.835
P -0.107 -1.159 -1.472
N 0.172 -0.970 0.070
C -0.315 0.141 0.745
C -0.039 1.421 0.436
C -0.514 2.561 1.232
N -1.555 2.625 1.968
H 0.868 -2.856 -2.906
H 1.884 -2.545 -1.474
H 0.411 -3.512 -1.322
H -0.877 -0.095 1.643
H 0.629 1.630 -0.391
H 0.097 3.460 1.176
H -2.079 1.749 1.920

Changing bonds at start, saddle and product (Å; atoms numbered as listed): P2-C4 2.24, 2.32, 2.58; P2-C5 1.90, 2.44, 3.21